Easiest reactions found, calculated (gas phase, electronic energies; products apart; closed-shell steps only)

Reactions of N=CC(=N)/C=C1\O[C@H](F)[Si@H]1Cl

| product | reaction energy (kcal/mol) | barrier (kcal/mol) |
|---|---|---|
| N=C/C([NH-])=C/C1=[Si](Cl)C(F)[OH+]1 | 58 ± 1 | 77 ± 1 |


Reactions of CC[C@H](N)C1=CC[C@H]1C

| product | reaction energy (kcal/mol) | barrier (kcal/mol) |
|---|---|---|
| C=C/C(=C\C)C(N)CC | -7 ± 1 | 42 ± 1 |
| C[C@@H]1CC[C@@]12CC[C@@H]2N | 1 ± 1 | 74 ± 2 |
| C=CC/C=C/C(N)CC | -3 ± 1 | 74 ± 2 |
| CC/C=C1\C=CC1C.N | 16 ± 1 | 78 ± 1 |
| CC[C@H](N)[C@H]1[C@H]2C[C@@]12C | 21 ± 1 | 83 ± 1 |
| CC1C=CC1.CCC=N | 22 ± 1 | 106 ± 1 |


Reactions of C=C[C@H](S)[C@@](C)(O)OC

| product | reaction energy (kcal/mol) | barrier (kcal/mol) |
|---|---|---|
| C/C=C\S.COC(C)=O | -4 ± 1 | 43 ± 1 |
| C=CC(S)C(C)=O.CO | 12 ± 1 | 46 ± 1 |
| C=CC(S)C(=C)O.CO | 24 ± 1 | 67 ± 1 |
| C=CC(S)C(=C)OC.O | 19 ± 1 | 68 ± 1 |
| C=C/C(S)=C(/C)OC.O | 16 ± 1 | 69 ± 1 |
| CO[C@]1(C)O[C@H](C)[C@@H]1S | 4 ± 1 | 69 ± 1 |
| C/C=C/S.C=C(O)OC | 22 ± 1 | 69 ± 1 |
| CO[C@]1(C)OCC[C@@H]1S | -9 ± 1 | 80 ± 1 |


Reactions of CCN(CO)CF

| product | reaction energy (kcal/mol) | barrier (kcal/mol) |
|---|---|---|
| C=O.CCNCF | 17 ± 1 | 44 ± 1 |
| C=C.OCNCF | 18 ± 1 | 80 ± 1 |
| C=NCF.CCO | 21 ± 1 | 87 ± 1 |
| C/C=N/CF.CO | 18 ± 1 | 88 ± 1 |
| CC.OC/N=C/F | 13 ± 1 | 90 ± 2 |
| CC/N=C/O.CF | 9 ± 1 | 90 ± 2 |


Reactions of C=C=COBC1CC1

| product | reaction energy (kcal/mol) | barrier (kcal/mol) |
|---|---|---|
| C=C/C=[O+]\[BH-]=C1CC1 | 35 ± 2 | 47 ± 1 |
| C1=[O+][B-]2(C3CC3)CC12 | 46 ± 1 | 59 ± 1 |
| C=C=COB1CCC1 | -5 ± 1 | 59 ± 1 |
| C=C=COBCC=C | -2 ± 1 | 98 ± 1 |


Reactions of CC1(NS)CCOC=N1

| product | reaction energy (kcal/mol) | barrier (kcal/mol) |
|---|---|---|
| C/C(=N/C=O)NS.C=C | 24 ± 1 | 50 ± 1 |
| C=C1CCOC=N1.NS | 22 ± 1 | 68 ± 2 |
| C=CC(C)(NS)NC=O | 5 ± 1 | 80 ± 1 |
| C=CC(C)(/N=C\O)NS | 14 ± 1 | 84 ± 1 |
| C=NC(C)(CC=O)NS | 18 ± 1 | 90 ± 1 |
| CCO/C=N\C(C)=N\S | 14 ± 1 | 103 ± 1 |
| C.S/N=C1/CCOC=N1 | 10 ± 1 | 103 ± 1 |